Loss of hydrogen bromide: 12 computed examples (gas phase, electronic energies; products apart; closed-shell steps only)

reaction energy, barrier in kcal/mol
CC/C(S)=C(/O)Br → Br.CCC(S)=C=O: 13.3 ± 0.5, 46.1 ± 0.6
C/C(P)=C(\C)C(Br)CO → Br.CC(=P)/C(C)=C/CO: 18.7 ± 0.7, 30.4 ± 0.7
CC(C)(Br)COCN → Br.C=C(C)COCN: 23.6 ± 0.6, 48.9 ± 0.6
C/N=C(/C)Br → Br.CC1=NC1: 40.8 ± 0.4, 66.5 ± 0.4
CCO[C@H](C)[C@@](C)(Cl)Br → Br.CCO/C(C)=C(\C)Cl: 16.6 ± 0.7, 50.2 ± 0.6
NCN1OCC1Br → Br.NCN1C=CO1: 21.1 ± 0.5, 32.2 ± 0.5
C/N=C\CBr → Br.C=CN=C: 16.4 ± 0.4, 47.8 ± 0.4
NNC(Br)Br → Br.N/N=C/Br: 12.4 ± 0.4, 22.8 ± 0.3
C[C@H](N)[C@@](N)(CP)/C(Br)=N/N → Br.C[C@H](N)[C@@]1(N)CP/C1=N\N: 15.5 ± 0.8, 53.9 ± 0.8
C#CC(Br)(CN)CCl → Br.C#C/C(=C/Cl)CN: 17.9 ± 0.6, 51.2 ± 0.6
C[C@H](Cl)[C@@H]1C[C@H](Br)N(CO)C1 → Br.C[C@H](Cl)[C@@H]1C=CN(CO)C1: 23.1 ± 0.8, 24.3 ± 0.8
C[C@]1(F)C[C@H](Br)C=N1 → Br.CC1(F)C=CC=N1: 22.1 ± 0.6, 56.5 ± 0.6